Computed reactant, transition state and product (electronic energies, gas phase; machine-learned potential, ±2 kJ/mol)

[O-]CC(Br)c1cccs1 → OCC(Br)c1[c-]ccs1 ([1,5] hydrogen shift)

Start (Å)
O -1.64 -1.82 -0.85
C -0.33 -1.93 -1.12
C 0.45 -1.43 0.11
Br 2.42 -1.87 -0.07
C 0.30 0.03 0.36
C -0.76 0.81 -0.04
C -0.66 2.15 0.40
C 0.46 2.38 1.15
S 1.41 0.96 1.30
H 0.04 -2.96 -1.31
H 0.04 -1.32 -1.98
H 0.17 -2.03 0.97
H -1.57 0.34 -0.59
H -1.39 2.92 0.18
H 0.80 3.31 1.59

Saddle point (Å), 52 kJ/mol above the start
O -1.66 -1.37 -0.97
C -0.35 -1.79 -1.13
C 0.49 -1.38 0.10
Br 2.37 -1.97 -0.21
C 0.39 0.08 0.34
C -0.70 0.80 -0.09
C -0.59 2.15 0.38
C 0.52 2.40 1.14
S 1.51 1.01 1.31
H -0.28 -2.88 -1.24
H 0.15 -1.33 -2.00
H 0.21 -1.97 0.97
H -1.47 -0.20 -0.67
H -1.32 2.92 0.17
H 0.84 3.34 1.58

Product (Å), 38 kJ/mol from the start
O -1.73 -1.53 -0.81
C -0.38 -1.83 -1.06
C 0.50 -1.33 0.09
Br 2.37 -1.89 -0.37
C 0.38 0.14 0.29
C -0.62 0.91 -0.24
C -0.48 2.24 0.30
C 0.56 2.42 1.19
S 1.45 0.97 1.43
H -0.27 -2.91 -1.15
H -0.02 -1.36 -1.98
H 0.33 -1.90 1.00
H -1.70 -0.54 -0.72
H -1.13 3.07 0.04
H 0.86 3.33 1.69

Changing bonds at start, saddle and product (Å; atoms numbered as listed): C6–H13 1.08, 1.39, 1.87; O1–H13 2.18, 1.22, 1.00


C/C([O-])=N/N=N\O → CC(=O)N/N=N\[O-] ([1,4] hydrogen shift)

Start (Å)
C 0.75 0.74 1.43
C 0.84 0.33 -0.04
O 1.90 0.51 -0.63
N -0.32 -0.21 -0.48
N -0.25 -0.61 -1.79
N -1.30 -1.13 -2.24
H 1.38 0.08 2.02
H -0.27 0.69 1.80
H 1.14 1.75 1.54
O -2.36 -1.22 -1.30
H -1.93 -0.81 -0.51

Saddle point (Å), 27 kJ/mol above the start
C 0.59 0.68 1.43
C 0.82 0.33 -0.03
O 1.92 0.55 -0.54
N -0.25 -0.22 -0.61
N -0.21 -0.63 -1.93
N -1.34 -1.15 -2.23
H 1.19 0.02 2.05
H -0.46 0.59 1.71
H 0.93 1.70 1.60
O -2.23 -1.14 -1.21
H -1.40 -0.59 -0.43

Product (Å), 5 kJ/mol from the start
C 0.56 0.67 1.43
C 0.82 0.33 -0.03
O 1.92 0.55 -0.53
N -0.23 -0.22 -0.64
N -0.24 -0.66 -1.97
N -1.38 -1.17 -2.27
H 1.16 0.00 2.05
H -0.49 0.56 1.70
H 0.89 1.69 1.61
O -2.30 -1.20 -1.35
H -1.14 -0.41 -0.21

Changing bonds at start, saddle and product (Å; atoms numbered as listed): O10–H11 0.99, 1.26, 1.81; N4–H11 1.72, 1.22, 1.02